Calculated reactions (gas phase, electronic energies; products apart; ±0.6 kcal/mol)

N=C=[C:4]=C(Cl)[O:3][CH2:2][CH3:1]>>N=C=[CH:4]C(Cl)=[O:3].[CH2:1]=[CH2:2]
broken C1-H5, C2-O3; formed C4-H5
energy change -12 kcal/mol, activation energy 42 kcal/mol

CC[O:1][C:2](Cl)=C=C=[NH:3]>>CC[OH:1].Cl[C:2]#CC#[N:3]
broken O1-C2, N3-H4; formed O1-H4
energy change +9 kcal/mol, activation energy 51 kcal/mol

C[CH2:1][O:2][C:3](Cl)=C=[C:4]=N>>C[CH:1]=[O:2].N=[CH:4]C#[C:3]Cl
broken C1-H5, O2-C3; formed C4-H5
energy change +15 kcal/mol, activation energy 56 kcal/mol

CCOC(Cl)=[C:1]=C=[NH:2]>>CCO/C(Cl)=[CH:1]/C#[N:2]
broken N2-H3; formed C1-H3
energy change -33 kcal/mol, activation energy 72 kcal/mol